Calculated relative energies of isomers, kcal/mol (electronic energies, gas phase; best shapes found; ±0.6 kcal/mol)

CC1=C2CC2=CN1C < C#CCC#CN(C)C < C#C/C=C\[C]N(C)C
0.0, 12.4, 17.5

---

N[C@@]12C[C@@H](CO1)C2 < N=C1CC(CO)C1 < NC1=CC(CO)C1
0.0, 1.1, 4.2

---

CC[C@H]1COC[C@@H]1S < CC[C@H]1COC[C@H]1S < CCC(CO)C(C)=S < C=C(S)C(CC)CO
0.0, 0.1, 1.2, 7.2

---

C#C/C(F)=C\C=N\C < C#C/C(F)=C/C=N/C < C#C/C(F)=C\C=N/C < C#CC1(F)C=CN1C < C[N+]12C=[C-]C1(F)C=C2
0.0, 0.1, 1.8, 20.1, 71.2

---

CN1CCOC(=S)C1 < CN1C=C(S)OCC1 < CN(C=C=S)CCO
0.0, 5.2, 25.6

---

CCCC(=O)NCO < CCC/C(O)=N\CO < CC/C=C(\O)NCO < CCCC1(O)NCO1
0.0, 16.2, 26.5, 29.1